Substituent effects on [R]C1C(=O)NC1CO (retro-[2+2] cycloaddition), computed (gas phase, no zero-point energy; products apart; closed-shell steps only; lowest routes found; ±0.03 eV)

R = trifluoromethyl: O=C1N[C@H](CO)[C@H]1C(F)(F)F → N=C=O.OC/C=C/C(F)(F)F

R,barrier / eV,reaction energy / eV
H,2.08,+0.56
carboxy,2.20,+0.41
dimethylamino,2.30,+0.27
trifluoromethyl,2.43,+0.50
methylthio,2.43,+0.43